Isomers, calculated energies in kcal/mol (gas phase, electronic energies; best shapes found)

| isomer | energy |
|---|---|
| C=C1CC(C)COC1=O | 0.0 |
| CC(C)CC(=C=O)C=O | 12.8 ± 0.4 |
| C=C(C=O)CC(C)C=O | 17.3 ± 0.4 |
| CC1COCC(=C=O)C1 | 20.7 ± 0.4 |
| C=C(C)CC(=C=O)CO | 30.6 ± 0.4 |
| C[C@@H]1COC[C@H]2C(=O)[C@@H]12 | 42.1 ± 0.4 |

| isomer | energy |
|---|---|
| CC(=N)C1(C)NNCS1 | 0.0 |
| C=C(N)C1(C)NNCS1 | 0.2 ± 0.6 |
| C=C(N)/C(C)=N\NCS | 5.4 ± 0.6 |
| C/C(N)=C(/C)SCN=N | 8.6 ± 0.6 |
| C=NNC(C)(S)C(=C)N | 11.0 ± 0.7 |
| C=C(N)C(=C)NNCS | 16.0 ± 0.6 |

| isomer | energy |
|---|---|
| C=C(F)CS/C(C)=N/C | 0.0 |
| CC(=S)N(C)C1(F)CC1 | 0.8 ± 0.6 |
| C[N+]1=C(F)CCC1(C)[S-] | 2.4 ± 0.6 |
| C=C([S-])[NH+](C)C1(F)CC1 | 37.5 ± 0.6 |

| isomer | energy |
|---|---|
| C[C@@H]1NP(O)[C@H](C)C1(C)C | 0.0 |
| C[C@@H]1[NH2+]P([O-])[C@H](C)C1(C)C | 14.9 ± 0.7 |
| C/C=N/P(O)C(C)C(C)C | 17.0 ± 0.7 |
| C=CC(C)(C)C(C)P(N)O | 18.1 ± 0.7 |

| isomer | energy |
|---|---|
| CO[C@@H]1[C@H]2CP[C@H]21 | 0.0 |
| COC1=CC1CP | 25.4 ± 0.5 |
| CO[C]/C=C\CP | 30.0 ± 0.5 |

| isomer | energy |
|---|---|
| CN(O)C1(CCl)CCCO1 | 0.0 |
| C=CCC(O)(CCl)N(C)O | 12.3 ± 0.7 |
| CN(O)/C(=C/Cl)CCCO | 16.6 ± 0.7 |
| C[NH+]([O-])C1(CCl)CCCO1 | 16.6 ± 0.7 |

| isomer | energy |
|---|---|
| C=C(NC)N(N)CC | 0.0 |
| CCN1NC1(C)NC | 5.5 ± 0.6 |
| CC/[N+]([NH-])=C(/C)NC | 14.4 ± 0.6 |
| C=C([N-]C)[NH+](N)CC | 30.9 ± 0.6 |

| isomer | energy |
|---|---|
| CNC1(C)C[SiH2]CC1=O | 0.0 |
| C=C(C[SiH2]CC=O)NC | 14.7 ± 0.6 |
| CN[C@@]1(C)[C@@H]2[SiH2]C[C@@]21O | 35.3 ± 0.6 |
| CNC(C)(C)C(=O)C=[SiH2] | 37.6 ± 0.6 |

| isomer | energy |
|---|---|
| CNC(C)=O | 0.0 |
| C=NC(C)O | 26.1 ± 0.3 |
| C=CN(C)O | 64.1 ± 0.3 |
| CC1ON1C | 66.2 ± 0.3 |

| isomer | energy |
|---|---|
| C=CC(=O)C(C)CBr | 0.0 |
| C=C/C(=C/CBr)OC | 21.2 ± 0.6 |
| C/C=C(/C=C/Br)OC | 22.2 ± 0.6 |
| COC1=CCC1CBr | 25.7 ± 0.6 |
| C=C[C-](CCBr)[O+]=C | 63.3 ± 2.1 |